Calculated reactions, lowest barriers found (electronic energies, gas phase; reactants and products apart; machine-learned potential, ±1.5 kJ/mol)

NO.[SiH3]CCl
- NO[SiH2]CCl.[H][H]: barrier 163 kJ/mol, ΔE = -73 kJ/mol
- CCl.NO[SiH3]: barrier 190 kJ/mol, ΔE = -92 kJ/mol